Isomers, calculated energies in eV (gas phase, no zero-point energy; best shapes found; from a machine-learned potential)

| isomer | energy |
|---|---|
| CC/C=C(/C=O)Cc1cccs1 | 0.00 |
| CC/C=C(\C=O)Cc1cccs1 | 0.11 ± 0.04 |
| C=C(C)C(C=O)Cc1cccs1 | 0.19 ± 0.04 |
| C=CCC(C=O)Cc1cccs1 | 0.37 ± 0.04 |
| O=CC(Cc1cccs1)C1CC1 | 0.59 ± 0.04 |

| isomer | energy |
|---|---|
| C=C/C=N/C(=O)OO | 0.00 |
| C=C/C=N\C(=O)OO | 0.08 ± 0.02 |
| O=C(OO)N1C=CC1 | 0.66 ± 0.02 |
| OO[C@]1(O)[C@H]2C=CN21 | 2.75 ± 0.02 |
| O=C1OOC2[CH-]C[NH+]12 | 4.27 ± 0.03 |

| isomer | energy |
|---|---|
| O=C[C@H](C[C@@H]1CO1)[N+](=O)[O-] | 0.00 |
| O=C[C@H](C[C@@H]1CO1)ON=O | 0.03 ± 0.03 |
| O=C[C@@H]1C[C@@]2(CO2)ON1O | 0.05 ± 0.03 |
| O=C/C(CC1CO1)=[N+](/[O-])O | 0.12 ± 0.03 |
| O=CO/[N+]([O-])=C\CC1CO1 | 0.38 ± 0.03 |

| isomer | energy |
|---|---|
| O=COCC(O)C=O | 0.00 |
| O=COC/C(O)=C\O | 0.27 ± 0.01 |
| O[C@@]12CO[C@@H](OC1)O2 | 0.36 ± 0.01 |
| O=CO/C=C(/O)CO | 0.44 ± 0.01 |
| OC1=COC(O)OC1 | 0.58 ± 0.01 |

| isomer | energy |
|---|---|
| C=C(N)/[B-](C#[O+])=C/C | 0.00 |
| C=C(N)[B-]12CC1C2=[OH+] | 0.44 ± 0.03 |
| CC(=[NH2+])[B-]1=CCC1=O | 0.71 ± 0.03 |
| C=C(N)B1[C@H]2C[C@@]12O | 1.13 ± 0.02 |
| C=C(N)B=CCC=O | 1.23 ± 0.03 |
| C=C[B-](=C=[OH+])C(=C)N | 2.24 ± 0.02 |

| isomer | energy |
|---|---|
| NN1SCC=C1C=O | 0.00 |
| N/N=C1\[C@H]2CS[C@@H]1O2 | 0.70 ± 0.02 |
| NN1SCC2OC=C21 | 1.85 ± 0.02 |